Computed reactant, transition state and product (electronic energies, gas phase; ±0.6 kcal/mol)

CCC(C)(C)C(C)(N)S → CCC(C)(C)C(C)([NH3+])[S-] ([1,3] hydrogen shift)

Start (Å)
C 1.557 -0.847 2.052
C 0.491 0.056 1.439
C 0.305 -0.074 -0.086
C 0.165 -1.552 -0.470
C 1.540 0.487 -0.795
C -0.985 0.697 -0.549
C -2.272 0.018 -0.095
N -1.104 0.876 -1.993
S -0.914 2.395 0.164
H 2.541 -0.674 1.620
H 1.633 -0.651 3.121
H 1.316 -1.901 1.930
H 0.741 1.092 1.672
H -0.457 -0.149 1.937
H -0.566 -2.067 0.152
H -0.129 -1.666 -1.513
H 1.122 -2.059 -0.352
H 1.511 0.280 -1.865
H 2.440 0.015 -0.406
H 1.630 1.563 -0.653
H -2.398 -0.937 -0.608
H -2.286 -0.158 0.978
H -3.116 0.652 -0.354
H -1.147 -0.025 -2.456
H -0.307 1.378 -2.358
H -1.902 2.848 -0.613

Saddle point (Å), 29.0 kcal/mol above the start
C 1.621 -0.922 2.002
C 0.509 -0.021 1.477
C 0.305 -0.045 -0.050
C 0.213 -1.487 -0.561
C 1.501 0.633 -0.725
C -1.006 0.726 -0.364
C -2.278 -0.013 0.029
N -1.154 1.040 -1.848
S -1.062 2.473 0.207
H 2.588 -0.691 1.554
H 1.725 -0.789 3.078
H 1.410 -1.975 1.821
H 0.698 1.013 1.768
H -0.422 -0.310 1.965
H -0.480 -2.086 0.029
H -0.112 -1.517 -1.603
H 1.189 -1.966 -0.513
H 1.520 0.456 -1.804
H 2.431 0.218 -0.341
H 1.493 1.706 -0.537
H -2.350 -0.991 -0.451
H -2.322 -0.147 1.106
H -3.138 0.592 -0.255
H -1.792 0.430 -2.349
H -0.256 1.073 -2.318
H -1.422 2.196 -1.418

Product (Å), 19.5 kcal/mol from the start
C 1.614 -1.004 1.979
C 0.524 -0.054 1.496
C 0.292 -0.031 -0.027
C 0.108 -1.462 -0.548
C 1.514 0.587 -0.715
C -0.977 0.848 -0.289
C -2.285 0.140 0.059
N -1.068 1.049 -1.836
S -0.917 2.527 0.311
H 2.582 -0.787 1.530
H 1.731 -0.903 3.057
H 1.375 -2.047 1.775
H 0.744 0.966 1.805
H -0.411 -0.324 1.990
H -0.617 -2.023 0.042
H -0.214 -1.491 -1.593
H 1.056 -1.997 -0.505
H 1.480 0.461 -1.801
H 2.423 0.088 -0.387
H 1.583 1.648 -0.475
H -2.413 -0.812 -0.464
H -2.318 -0.045 1.128
H -3.118 0.801 -0.174
H -1.139 0.200 -2.398
H -0.258 1.606 -2.100
H -1.878 1.654 -1.961

Changing bonds at start, saddle and product (Å; atoms numbered as listed): S9–H26 1.34, 1.69, 2.62; N8–H26 2.54, 1.26, 1.02